Calculated reaction path (electronic energies, gas phase; ±1.4 kJ/mol)

CC(=O)C1=CCCO1 → CC(=O)C(=O)C1CC1 ([1,3] shift of a group)

Reactant (Å):
C -1.242 -0.747 2.208
C -0.256 0.275 1.720
O 0.222 1.130 2.438
C 0.135 0.203 0.291
C 1.043 0.938 -0.356
C 1.151 0.422 -1.766
C -0.104 -0.456 -1.843
O -0.471 -0.759 -0.477
H -2.167 -0.673 1.638
H -0.848 -1.749 2.037
H -1.430 -0.587 3.264
H 1.630 1.718 0.095
H 2.070 -0.154 -1.897
H 1.139 1.207 -2.518
H -0.934 0.094 -2.290
H 0.032 -1.397 -2.365

Transition state (Å), 241 kJ/mol above it:
C -0.775 -1.015 2.467
C -0.333 0.205 1.716
O -0.096 1.269 2.241
C -0.257 0.062 0.197
C 0.663 0.864 -0.473
C 1.181 0.352 -1.799
C -0.102 0.065 -2.412
O -0.971 -0.814 -0.342
H -1.812 -1.233 2.212
H -0.189 -1.881 2.161
H -0.678 -0.837 3.533
H 1.012 1.798 -0.059
H 1.844 -0.506 -1.725
H 1.693 1.182 -2.285
H -0.764 0.891 -2.628
H -0.445 -0.933 -2.627

Product (Å), at 17 kJ/mol:
C -0.714 -1.125 2.532
C -0.257 -0.004 1.648
O -0.026 1.117 2.041
C -0.093 -0.339 0.156
C 0.314 0.759 -0.736
C 1.208 0.379 -1.901
C -0.218 0.698 -2.156
O -0.299 -1.476 -0.220
H -1.737 -1.394 2.269
H -0.106 -2.013 2.363
H -0.666 -0.809 3.569
H 0.451 1.723 -0.276
H 1.496 -0.661 -1.945
H 1.961 1.099 -2.183
H -0.466 1.641 -2.616
H -0.877 -0.130 -2.367

Bond lengths, start to saddle to product (Å; atoms in order): C7-O8 1.45, 2.41, 2.91; C5-C7 2.34, 2.23, 1.52